Calculated relative energies of isomers, kcal/mol (gas phase, no zero-point energy; best shapes found; from a machine-learned potential, ±0.6 kcal/mol)

C=C=C(C)C(=N)NN  0
C=C=C(C)/C(N)=N\N  2
C=CC1(C)N=C1NN  14